[1,3] shift of a group, calculated (gas phase, no zero-point energy; closed-shell steps only; machine-learned potential)

(reaction energy, barrier; kJ/mol)
C=CC1(CC)C=C=C=C1N>>C#CC1=C(N)C1(C=C)CC  -147 ± 3  114 ± 9
BrC12CCC=C1CO2>>BrC1CCC2=C1CO2  23 ± 2  129 ± 2
C=C1SC1C#CBr>>S=C1CC1C#CBr  37 ± 2  133 ± 2
CC(C)(F)C(=C=O)CCl>>C=C(C(=O)Cl)C(C)(C)F  -33 ± 3  148 ± 3
C=CC(F)(Cl)CBO>>OBC/C(F)=C\CCl  -3 ± 2  163 ± 2
CC(S)C#CC(=S)Br>>CC(S)C(Br)=C=C=S  -15 ± 2  176 ± 2
CC1=C(F)OC(C)O1>>CC(=O)[C@@]1(F)O[C@H]1C  -5 ± 2  196 ± 9
C=N[C@@]1(C)[C@H]2OC[C@@H]1O2>>CC1=NC[C@H]2OC[C@@H]1O2  -147 ± 3  201 ± 9
C=C(F)N1CC1(C)CN>>CC1(CN)CN=C(F)C1  -153 ± 3  207 ± 9
CC1=C(C)C1(F)F>>CC1=C(F)C1(C)F  54 ± 2  220 ± 2
O=C=C1[C@H](F)C[C@@H]1O>>O=C(O)C1=CCC1F  -87 ± 2  221 ± 2
CC#CC(F)(Cl)SC>>CSC(Cl)=C=C(C)F  -5 ± 2  240 ± 2
C=C(S)SNC>>CNCC(=S)S  -47 ± 2  257 ± 2
C/C=N/N(C)C(C)=S>>C/C=N/S/C(C)=N/C  7 ± 2  258 ± 2
C=C1SC(=N)CC1(C)N>>CC1(N)CC(=N)CC1=S  11 ± 3  288 ± 3
CC#CC(C)(N)PO>>CC(N)=C=C(C)PO  -7 ± 2  291 ± 9
C=C(C)OCOCBr>>CC(=O)CCOCBr  -64 ± 2  292 ± 2